Isomers by computed energy, kcal/mol (gas phase, no zero-point energy; best shapes found)

CC(O)(C=O)CCS < CC1(O)CCSOC1 < C[C@@H]1COSC[C@@H]1O < CC(O)(CO)CC=S < COSCCC(C)=O < CCSOCC(C)=O < C=CC(C)(O)COS
0.0, 7.0 ± 0.6, 7.3 ± 0.6, 8.4 ± 0.6, 14.3 ± 0.6, 16.0 ± 0.6, 30.1 ± 0.6

C=CN(C(=C)C=O)C(N)NC < C=CN(C(=C)CO)C(N)N=C < C=CN1C(=C)CON(C)C1N < C=C(CON(C)C=N)/N=C\C < C=CNC(=C)CON(C)C=N
0.0, 10.5 ± 0.8, 30.4 ± 0.8, 36.3 ± 0.8, 36.5 ± 0.8

N=C1OCC(=O)C1O < N#CC(O)C(=O)CO < N#C/C(O)=C(\O)CO < N#CC(O)/C(O)=C\O
0.0, 1.3 ± 0.6, 8.0 ± 0.6, 13.2 ± 0.6

CC[C@@H](C=O)[C@@H](C)O < CC/C(=C/O)C(C)O < CC[C@H]1[C@H](O)O[C@@H]1C
0.0, 6.1 ± 0.3, 10.6 ± 0.3

O=C1CNCC1(F)Cl < O=C(Cl)C1(CF)CN1 < O=C(Cl)C1(F)CNC1 < FC1=C(Cl)OCNC1 < C=NC/C(F)=C(\O)Cl
0.0, 12.0 ± 0.6, 13.6 ± 0.6, 14.7 ± 0.6, 24.1 ± 0.6

O=C=C[C@@]12COC[C@@H]1N2 < C#COC1=COCC1N < C#CO[C@@]12COC[C@@H]1N2
0.0, 35.0 ± 0.7, 41.6 ± 0.7